Isomers by computed energy, eV (gas phase, electronic energies; best shapes found; from a machine-learned potential, ±0.016 eV)

C[C@@H]1CC[C@H]2[C@H](C)[C@H]2C1 < C=C/C(=C\C)CCCC < C/C=C\C(C)=C\CCC < C/C=C\C(C)/C=C/CC < C=CC(/C=C\CC)CC < C=C[C@H]1[C@H](C)[C@H]1CCC
0.00, 0.47, 0.49, 0.57, 0.66, 0.80